Calculated barriers (gas phase, electronic energies; closed-shell steps only; machine-learned potential)

reactant: CN(C(CCCl)C[NH2:3])[CH:2]=[CH2:1]
product: CN1[C@@H](CCCl)C[NH:3][C@@H:2]1[CH3:1]
bonds: broken N3-H4; formed C1-H4, C2-N3
barrier: 2.53 ± 0.03 eV

reactant: C=CN(C)C(CN)[CH2:1][CH2:2][Cl:3]
product: C=CN(C)C(CN)[CH:1]=[CH2:2].[ClH:3]
bonds: broken C1-H4, C2-Cl3; formed Cl3-H4
barrier: 2.61 ± 0.03 eV

reactant: CN(C(CN)C[CH2:3]Cl)[CH:2]=[CH2:1]
product: CN1[C@H](CN)C[C@H:3](Cl)[C@@H:2]1[CH3:1]
bonds: broken C3-H4; formed C1-H4, C2-C3
barrier: 3.51 ± 0.03 eV

reactant: C[N:2](C=[CH2:1])C(CCCl)C[NH2:3]
product: C[NH+:2]1[CH-][CH2:1][NH:3]CC1CCCl
bonds: broken N3-H4; formed C1-N3, N2-H4
barrier: 3.80 ± 0.03 eV

reactant: C=CN(C)[CH:1](CCCl)[CH2:2][NH2:3]
product: C=CN(C)[CH2:1]CCCl.[CH2:2]=[NH:3]
bonds: broken C1-C2, N3-H4; formed C1-H4
barrier: 4.59 ± 0.03 eV

reactant: C[C:4]1(C)/C(=[CH:3]/F)CC[N:2]1[CH3:1]
product: C[C:4](C)=C(CC[N:2]=[CH2:1])[CH2:3]F
bonds: broken C1-H5, N2-C4; formed C3-H5
barrier: 2.41 ± 0.03 eV

reactant: CP(C)C1=C[CH2:1][NH:2]1
product: CP(C)C(C=[CH2:1])=[NH:2]
bonds: broken C1-N2
barrier: 1.23 ± 0.02 eV

reactant: C[P:2](C1=CC[NH:3]1)[CH3:1]
product: C/[P:2]=C1\[CH-]C[NH+:3]1[CH3:1]
bonds: broken C1-P2; formed C1-N3
barrier: 3.73 ± 0.09 eV